Isomers by computed energy, kcal/mol (gas phase, electronic energies; best shapes found; machine-learned potential)

CCC/C(Cl)=N/CF  0.0
FC/N=C/CCCCl  4.6 ± 0.6
C=NC(F)(Cl)CCC  4.7 ± 0.6
CC/C=C(\Cl)NCF  6.0 ± 0.6
CCC(Cl)/C=N\CF  8.6 ± 0.6

---

CC1(C#N)C(=O)CCC1=S  0.0
C[C@@]1(C#N)C(O)=C[C@H]2S[C@H]21  8.3 ± 0.7
CC1(C#N)C(=S)CC=C1O  8.7 ± 0.7
CC(C#N)C(=S)CC=C=O  20.9 ± 0.7
C[C@@]1(C#N)C(=O)[C@H]2C[C@]21S  26.7 ± 0.7
CC(=C=N)C(=S)CC=C=O  35.2 ± 0.7
C[C@@]1(C#N)C(=[OH+])C=C[C@H]1[S-]  51.7 ± 2.1

---

C/C(S)=C/C(N)=N/CO  0.0
CC(S)=C=C(N)NCO  23.7 ± 0.6
CC([S-])=C=C(N)[NH2+]CO  53.1 ± 0.6

---

C=C1OC(=N)CC=C1CN  0.0
C=C1ON=CCC=C1CN  45.5 ± 0.7
C=C1ON=C[C@@H]2C[C@]12CN  46.9 ± 0.7
CC12NCC1=CCC=NO2  56.3 ± 0.7
C=C/C(=C\C=C/N=O)CN  61.2 ± 2.1